Computed barriers and reaction energies (gas phase, electronic energies; reactants and products apart; closed-shell steps only; from a machine-learned potential)

reactant: BC1=C(/C=N\C)[C:1](C)(C)[CH2:2]1
product: BC(C(/C=N\C)=[C:1](C)C)=[CH2:2]
bonds: broken C1–C2
barrier: 34.6 ± 0.7 kcal/mol
reaction energy: -5.3 ± 0.7 kcal/mol

reactant: BC1=[C:1](/C=N\[CH3:2])[C:3](C)(C)C1
product: BC(C[CH:3](C)C)=[C:1]=CN=[CH2:2]
bonds: broken C1–C3, C2–H4; formed C3–H4
barrier: 68.2 ± 2.1 kcal/mol
reaction energy: +6.4 ± 0.7 kcal/mol

reactant: CC1(C)CC([BH2:1])=C1/C=[N:2]\[CH3:3]
product: CC1(C)CC2=C1C=[NH+:2][CH2:3][BH2-:1]2
bonds: broken C3–H4; formed B1–C3, N2–H4
barrier: 69.1 ± 0.7 kcal/mol
reaction energy: -8.7 ± 0.7 kcal/mol

reactant: BC1=[C:1](/C=N\C)[C:2](C)([CH3:3])C1
product: B/C(C[C:2](C)=[CH2:3])=[CH:1]\C=N/C
bonds: broken C1–C2, C3–H4; formed C1–H4
barrier: 69.4 ± 2.1 kcal/mol
reaction energy: -2.9 ± 0.7 kcal/mol

reactant: N[SiH2:5][CH:2]([CH3:1])[O:3][NH2:4]
product: N[SiH2:5][O:3][CH:2]=[CH2:1].[NH3:4]
bonds: broken C1–H6, C2–Si5, O3–N4; formed O3–Si5, N4–H6
barrier: 38.3 ± 0.5 kcal/mol
reaction energy: -52.6 ± 0.4 kcal/mol

reactant: C[CH:1]([O:2][NH2:3])[SiH2:4]N
product: C[CH:1]=[O:2].N[SiH2:4][NH2:3]
bonds: broken C1–Si4, O2–N3; formed N3–Si4
barrier: 40.3 ± 0.5 kcal/mol
reaction energy: -51.5 ± 0.4 kcal/mol

reactant: C[CH:1]([O:2]N)[SiH2:3]N
product: C[CH2:1][SiH:3](N)[O:2]N
bonds: broken C1–O2, Si3–H4; formed C1–H4, O2–Si3
barrier: 55.6 ± 0.4 kcal/mol
reaction energy: -44.3 ± 0.4 kcal/mol

reactant: N[SiH2][CH:2]([CH3:1])[O:3]N
product: N[OH:3].N[SiH2][CH:2]=[CH2:1]
bonds: broken C1–H4, C2–O3; formed O3–H4
barrier: 57.7 ± 0.4 kcal/mol
reaction energy: +14.2 ± 0.4 kcal/mol

reactant: C[CH:1]([O:2]N)[SiH2:3]N
product: C/[CH:1]=[SiH:3]\N.N[OH:2]
bonds: broken C1–O2, Si3–H4; formed O2–H4
barrier: 72.2 ± 0.4 kcal/mol
reaction energy: +32.8 ± 0.4 kcal/mol

reactant: C/C(CN)=[CH:1]\[O:2][NH2:3]
product: CC(CN)=[C:1]=[O:2].[NH3:3]
bonds: broken C1–H4, O2–N3; formed N3–H4
barrier: 78.6 ± 0.5 kcal/mol
reaction energy: -30.0 ± 0.5 kcal/mol

reactant: N=C=[C:2]1C(=O)[O:3]1.OBOC=[S:1]
product: N=C=[C:2](C([O-])=[O:3])/[S+:1]=C\OBO
bonds: broken C2–O3; formed S1–C2
barrier: 5.4 ± 0.8 kcal/mol
reaction energy: -26.6 ± 0.8 kcal/mol

reactant: C[Si](C)([C:2](N)=[CH2:1])[NH:3]C
product: C[Si]1(C)[C:2](N)([CH3:1])[N:3]1C
bonds: broken N3–H4; formed C1–H4, C2–N3
barrier: 58.6 ± 0.6 kcal/mol
reaction energy: +29.0 ± 0.6 kcal/mol

reactant: CN[Si](C)(C)C(=[CH2:1])[NH2:2]
product: CN[Si](C)(C)C([CH3:1])=[NH:2]
bonds: broken N2–H3; formed C1–H3
barrier: 65.1 ± 0.6 kcal/mol
reaction energy: +0.7 ± 0.6 kcal/mol

reactant: CN[Si](C)(C)C(=[CH2:1])[NH2:2]
product: CN[Si](C)(C)C(=[CH-:1])[NH3+:2]
bonds: broken C1–H3; formed N2–H3
barrier: 73.0 ± 0.6 kcal/mol
reaction energy: +67.3 ± 0.6 kcal/mol

reactant: C=[C:1](N)[Si:2](C)(C)[NH:3]C
product: C=[CH:1]N.C[Si:2](C)=[N:3]C
bonds: broken C1–Si2, N3–H4; formed C1–H4
barrier: 79.5 ± 0.6 kcal/mol
reaction energy: +52.2 ± 0.6 kcal/mol

reactant: C=C(N)[Si:1](C)([CH3:2])[NH:3]C
product: C=C(N)/[Si:1](C)=[N:3]/C.[CH4:2]
bonds: broken Si1–C2, N3–H4; formed C2–H4
barrier: 82.1 ± 0.6 kcal/mol
reaction energy: +46.7 ± 0.6 kcal/mol

reactant: C=C(N)[Si:1](C)(C)[NH:2][CH3:3]
product: C=C(N)[SiH:1](C)C.[NH:2]=[CH2:3]
bonds: broken Si1–N2, C3–H4; formed Si1–H4
barrier: 86.0 ± 0.6 kcal/mol
reaction energy: +44.6 ± 0.6 kcal/mol

reactant: CS[C:1](CBr)([Cl:2])[NH:3]N
product: CS/[C:1](CBr)=[N:3]\N.[ClH:2]
bonds: broken C1–Cl2, N3–H4; formed Cl2–H4
barrier: 15.4 ± 0.6 kcal/mol
reaction energy: +3.5 ± 0.6 kcal/mol

reactant: CCN(C([CH3:1])=[O:2])N(C)C
product: CCN(C(=[CH2:1])[OH:2])N(C)C
bonds: broken C1–H3; formed O2–H3
barrier: 65.5 ± 0.6 kcal/mol
reaction energy: +27.1 ± 0.6 kcal/mol

reactant: CC[N:1](N(C)C)[C:2](=O)[CH3:3]
product: CC[NH:1]N(C)C.O=[C:2]=[CH2:3]
bonds: broken N1–C2, C3–H4; formed N1–H4
barrier: 73.3 ± 0.6 kcal/mol
reaction energy: +43.4 ± 0.6 kcal/mol

reactant: CC(=O)[N:3](N(C)C)[CH2:2][CH3:1]
product: CC(=O)[NH:3]N(C)C.[CH2:1]=[CH2:2]
bonds: broken C1–H4, C2–N3; formed N3–H4
barrier: 84.8 ± 0.6 kcal/mol
reaction energy: +22.8 ± 0.6 kcal/mol

reactant: CC/C(=C/[CH:2](CC)[SiH3:3])[CH3:1]
product: CCC(/C=[CH:2]/CC)=[CH2:1].[SiH4:3]
bonds: broken C1–H4, C2–Si3; formed Si3–H4
barrier: 60.3 ± 0.6 kcal/mol
reaction energy: +26.5 ± 0.6 kcal/mol

reactant: CC/[C:1](C)=C/[CH:2]([SiH3])[CH2:3][CH3:4]
product: CC[CH:1](C)/C=[CH:2]\[SiH3].[CH2:3]=[CH2:4]
bonds: broken C2–C3, C4–H5; formed C1–H5
barrier: 64.1 ± 0.6 kcal/mol
reaction energy: +27.2 ± 0.6 kcal/mol

reactant: CC/C(=C/[CH:2]([SiH3])[CH2:3]C)[CH3:1]
product: CCC(/C=[CH:2]/[SiH3])=[CH2:1].C[CH3:3]
bonds: broken C1–H4, C2–C3; formed C3–H4
barrier: 76.9 ± 2.1 kcal/mol
reaction energy: +18.6 ± 0.6 kcal/mol